Loss of methylamine, calculated (gas phase, electronic energies; products apart; closed-shell steps only; ±0.6 kcal/mol)

reaction energy in kcal/mol
- C=C(C#N)C(N)(O)NC → C=C(C#N)C(N)=O.CN: -2.8
- C=CC(N)(C#N)CN → C=CC(=N)C#N.CN: 21.3
- CNCCN(CO)CO → C=CN(CO)CO.CN: 19.3
- C[Si](C)(C)CC(N)(C#N)CN → CN.C[Si](C)(C)CC(=N)C#N: 19.4
- CC(O)(CN)C(=O)O → CC(=O)C(=O)O.CN: 19.3
- NCC/N=C(\N)C1(Cl)CN1 → C=NC(=N)C1(Cl)CN1.CN: 30.6
- CP(C)CC(N)(C#N)CN → CN.CP(C)CC(=N)C#N: 23.0
- CCCC(N)(C#N)OC → CCCC(=O)C#N.CN: 10.5
- C[C@H](Cl)[C@@H](CN)CF → CC(Cl)/C=C/F.CN: 26.3
- CC(N)(C#N)CN → CC(=N)C#N.CN: 24.3